Computed reactant, transition state and product (electronic energies, gas phase; ±2 kJ/mol)

C[C@H]1N[C@@H](O)[C@H](F)NO1 → CC1NC(O)=CNO1.F (loss of hydrogen fluoride)

Start (Å)
C -0.4 -1.9 1.3
C 0.0 -0.5 1.1
N 1.0 -0.4 -0.0
C 0.9 0.9 -0.6
O 1.7 1.0 -1.7
C -0.5 1.2 -1.1
F -0.8 2.5 -0.9
N -1.4 0.3 -0.5
O -1.1 0.4 0.9
H -1.0 -2.0 2.2
H -0.9 -2.3 0.4
H 0.5 -2.6 1.5
H 0.5 -0.1 2.0
H 0.7 -1.1 -0.7
H 1.1 1.7 0.2
H 2.6 0.8 -1.4
H -0.6 1.0 -2.2
H -2.4 0.7 -0.5

Saddle point (Å), 193 kJ/mol above the start
C -0.3 -1.8 1.6
C -0.1 -0.5 0.8
N 0.8 -0.7 -0.2
C 0.8 0.6 -1.0
O 1.6 0.5 -2.1
C -0.5 1.1 -1.3
F 0.5 2.2 0.9
N -1.5 0.7 -0.6
O -1.5 -0.3 0.3
H -1.1 -1.7 2.4
H -0.5 -2.6 1.0
H 0.6 -2.0 2.2
H 0.1 0.4 1.4
H 0.6 -1.5 -0.8
H 1.1 1.4 -0.2
H 2.5 0.7 -1.9
H -0.7 1.9 -2.0
H -2.4 1.2 -0.7

Product (Å), 21 kJ/mol from the start
C -0.3 -1.8 1.6
C -0.3 -0.6 0.7
N 0.8 -0.7 -0.2
C 0.6 0.3 -1.2
O 1.6 0.4 -2.1
C -0.5 1.1 -1.3
F 0.8 2.7 0.8
N -1.7 0.7 -0.6
O -1.6 -0.5 0.1
H -1.1 -1.8 2.3
H -0.5 -2.7 0.9
H 0.6 -2.0 2.1
H -0.1 0.3 1.3
H 0.9 -1.6 -0.6
H 0.6 2.2 0.0
H 2.5 0.2 -1.7
H -0.6 1.9 -2.1
H -1.9 1.4 0.1

Bond lengths, start to saddle to product (Å; atoms in order): C4-H15 1.09, 1.16, 2.28; C6-F7 1.39, 2.69, 2.97; F7-H15 2.37, 1.49, 0.93


C/C=C/CC(=N)ON → C/C=C/CC#N.NO

Start (Å)
C 2.0 1.5 -1.9
C 1.4 0.4 -1.2
C 0.6 0.6 -0.1
C -0.1 -0.5 0.7
C -1.6 -0.2 0.8
N -2.1 0.8 0.4
O -2.3 -1.2 1.5
N -1.7 -2.4 1.9
H 3.1 1.4 -1.9
H 1.9 2.5 -1.4
H 1.7 1.6 -2.9
H 1.5 -0.6 -1.5
H 0.4 1.6 0.3
H 0.3 -0.6 1.7
H 0.1 -1.4 0.1
H -3.1 0.8 0.6
H -1.3 -2.8 1.1
H -1.0 -2.1 2.5

Saddle point (Å), 235 kJ/mol above the start
C 2.1 1.7 -2.1
C 1.3 0.5 -1.5
C 0.9 0.5 -0.2
C 0.1 -0.6 0.3
C -1.4 -0.3 0.4
N -2.3 0.5 0.2
O -2.3 -1.5 1.4
N -2.2 -1.7 2.8
H 3.0 1.3 -2.5
H 2.4 2.4 -1.3
H 1.5 2.2 -2.8
H 1.1 -0.3 -2.2
H 1.1 1.3 0.4
H 0.4 -1.0 1.3
H 0.1 -1.5 -0.3
H -2.9 -0.4 0.9
H -1.5 -2.5 2.8
H -1.7 -0.9 3.2

Product (Å), -6 kJ/mol from the start
C 2.5 1.7 -2.3
C 1.5 0.6 -1.9
C 0.8 0.7 -0.7
C -0.2 -0.3 -0.3
C -1.5 0.2 -0.0
N -2.6 0.7 0.2
O -1.9 -1.5 2.4
N -2.4 -2.0 3.6
H 3.4 1.2 -2.4
H 2.5 2.5 -1.6
H 2.2 2.1 -3.3
H 1.3 -0.2 -2.5
H 0.9 1.5 -0.0
H 0.1 -0.8 0.7
H -0.3 -1.1 -1.0
H -2.5 -0.9 2.1
H -2.5 -3.0 3.5
H -1.6 -1.8 4.3

Bond lengths, start to saddle to product (Å; atoms in order): C5-O7 1.38, 1.82, 2.95; N6-H16 1.02, 1.29, 2.39; O7-H16 2.29, 1.30, 0.96


C=C/C(F)=C(/C)OC → C=[O+][C-](C)/C(F)=C\C ([1,6] hydrogen shift)

Start (Å)
C -0.0 -2.0 1.3
C -0.5 -1.7 0.1
C -0.9 -0.4 -0.4
F -2.0 -0.5 -1.2
C -0.4 0.8 -0.3
C -1.0 2.0 -0.7
O 0.8 1.0 0.4
C 1.9 0.2 0.1
H 0.2 -3.0 1.6
H 0.2 -1.2 2.0
H -0.8 -2.6 -0.6
H -0.4 2.5 -1.5
H -2.0 1.9 -1.1
H -1.1 2.7 0.1
H 2.8 0.9 0.2
H 2.0 -0.6 0.8
H 1.8 -0.2 -0.9

Saddle point (Å), 176 kJ/mol above the start
C 0.3 -1.7 1.1
C -0.5 -1.6 -0.1
C -0.8 -0.4 -0.6
F -1.8 -0.4 -1.5
C -0.3 0.8 -0.3
C -1.1 2.1 -0.6
O 0.9 1.0 0.2
C 1.9 0.2 0.1
H 0.5 -2.7 1.5
H -0.1 -1.0 1.9
H -0.8 -2.6 -0.6
H -0.7 2.6 -1.4
H -2.1 1.9 -0.7
H -1.0 2.7 0.3
H 2.8 0.6 0.4
H 1.4 -1.1 0.9
H 1.9 -0.5 -0.8

Product (Å), 168 kJ/mol from the start
C 0.3 -1.7 1.2
C -0.4 -1.6 -0.1
C -0.7 -0.4 -0.7
F -1.6 -0.4 -1.7
C -0.3 0.9 -0.3
C -1.1 2.1 -0.5
O 1.0 1.1 0.0
C 2.0 0.3 -0.0
H 0.3 -2.8 1.5
H -0.2 -1.1 1.9
H -0.8 -2.5 -0.6
H -0.9 2.7 -1.3
H -2.2 1.8 -0.5
H -1.0 2.7 0.4
H 2.9 0.9 0.2
H 1.3 -1.4 1.1
H 2.0 -0.6 -0.6

Changing bonds at start, saddle and product (Å; atoms numbered as listed): C8-H16 1.09, 1.62, 2.19; C1-H16 2.53, 1.20, 1.10